Computed barriers for different R in [R]CC(=O)O with phenol (addition) (electronic energies, gas phase; relative to separate molecules; lowest routes found; from a machine-learned potential)

R = chloro: O=C(O)CCl.Oc1ccccc1 → O=C1C=CC=CC1C(O)(O)CCl

| R | barrier (kcal/mol) | reaction energy (kcal/mol) |
|---|---|---|
| cyano | 30.6 ± 0.9 | 12.6 ± 0.9 |
| bromo | 31.2 ± 0.9 | 12.8 ± 0.9 |
| chloro | 32.5 ± 0.9 | 12.5 ± 0.8 |
| fluoro | 32.5 ± 0.9 | 13.0 ± 0.8 |
| H | 33.5 ± 0.5 | 17.7 ± 0.5 |
| hydroxy | 34.2 ± 0.5 | 14.7 ± 0.5 |
| silyl | 36.4 ± 0.9 | 18.6 ± 0.9 |
| methoxycarbonyl | 37.1 ± 0.7 | 13.6 ± 0.6 |
| 2-oxopropyl | 43.8 ± 0.6 | 18.6 ± 0.6 |